Easiest reactions found, calculated (electronic energies, gas phase; products apart; machine-learned potential, ±0.02 eV)

**CC[C@@H]1C[C@@]1(O)Cl**

| product | barrier (eV) | reaction energy (eV) |
|---|---|---|
| CCC1CC1=O.Cl | 1.95 | 0.89 |
| C=C(O)C(Cl)CC | 1.99 | -0.53 |
| CCC(C)C(=O)Cl | 2.93 | -1.26 |
| CCCCC(=O)Cl | 3.04 | -1.19 |
| CCC1C=C1Cl.O | 3.86 | 1.75 |